Loss of nitrogen, calculated (gas phase, no zero-point energy)

barrier in eV
[N-]=[N+]=NCC(=O)NCc1ccccc1 | N#N.N=CC(=O)NCc1ccccc1 | 1.71 ± 0.10
CNC(=O)CN=[N+]=[N-] | CNC(=O)C=N.N#N | 1.70 ± 0.09
[N-]=[N+]=NCC(=O)NCC=O | N#N.N=CC(=O)NCC=O | 1.78 ± 0.09
CCNC(=O)CN=[N+]=[N-] | C=NC(=O)NCC.N#N | 1.88 ± 0.09
[N-]=[N+]=NC(=O)CC(=O)NCCN | N#N.NCCNC(=O)CN=C=O | 1.18 ± 0.04
CCNC(=O)CN=[N+]=[N-] | CCNC(=O)C=N.N#N | 1.69 ± 0.09
CNC(=O)CC(=O)N=[N+]=[N-] | CNC(=O)CN=C=O.N#N | 1.17 ± 0.03
[N-]=[N+]=NC(=O)CC(=O)NCC=O | N#N.O=C=NCC(=O)NCC=O | 1.25 ± 0.04
[N-]=[N+]=NCC(=O)NCS | C=NC(=O)NCS.N#N | 1.91 ± 0.09
CC(C)CNC(=O)CC(=O)N=[N+]=[N-] | CC(C)CNC(=O)CN=C=O.N#N | 1.36 ± 0.04
C=CC(N)C(=O)N=N | C=CC(N)[C]O.N#N | 1.23 ± 0.02
[N-]=[N+]=NC(=O)CC(=O)NCc1ccccc1 | N#N.O=C=NCC(=O)NCc1ccccc1 | 1.17 ± 0.05